Lowest calculated barriers found (gas phase, electronic energies; reactants and products apart; closed-shell steps only; from a machine-learned potential)

product, barrier, reaction energy (kJ/mol)

**F[C@@H]1O[C@@H]1CCl**
F[C@@H]1OC[C@@H]1Cl	234 ± 2	-12 ± 2
OC(F)/C=C/Cl	250 ± 2	-57 ± 2
O=CC(F)CCl	252 ± 2	-61 ± 2
O=C(CF)CCl	278 ± 9	-68 ± 2
F[C@H]1C[C@@H](Cl)O1	315 ± 2	-34 ± 2
C=C1OC1F.Cl	325 ± 2	+109 ± 2

---

**N#CC1CCCOC1**
C=C(C#N)CCCO	305 ± 2	+49 ± 2
C=CCC(C#N)CO	343 ± 2	+58 ± 2
N=C=C1CCCOC1	385 ± 2	+114 ± 2
CC(C#N)CCC=O	388 ± 9	-6 ± 2
[C]1N[C@@H]2CC[C@H]1CO2	429 ± 9	+171 ± 2

---

**CC(=O)C(=O)OC(C)(C)Br**
C=C(C)Br.CC(=O)C(=O)O	210 ± 3	+57 ± 3
CC(=O)OC(C)(C)Br.[C-]#[O+]	220 ± 3	-8 ± 3
C=C(O)C(=O)OC(C)(C)Br	304 ± 3	+14 ± 3

---

**CC1CN=C2CCCC2=N1**
C=NC1=C(/N=C/C)CCC1	167 ± 3	+98 ± 3
CC1C=NC2=C(CCC2)N1	209 ± 3	+17 ± 3
CC1=[NH+][C-]2CCCC2=NC1	270 ± 3	+90 ± 3
CC1=N[C@@]23CCC[C@@H]2N3C1	278 ± 3	+54 ± 3
CN1CC=NC2=C1CCC2	291 ± 3	+46 ± 3
CC1CN=C2CCC=C2N1	341 ± 3	-6 ± 3

---

**CC1=C(F)C1F.N=c1c#cc(=O)o[pH]1**
CC1(C#CC(=O)OPC#N)[C@@H](F)[C@@H]1F	50 ± 4	-295 ± 4

---

**S=C/C=C1\CN1.SC(Cl)CCl**
S=C[C@@H](S[C@@H](Cl)CCl)[C-]1C[NH2+]1	128 ± 3	+88 ± 3

---

**NC(N)=C=C=S.OCC(=S)CO**
NC1(N)C#CSC(CO)(CO)S1	79 ± 4	+54 ± 4
NC(=C=C=S)NSC(CO)CO	249 ± 4	-48 ± 4

---

**C1SNN1N1OO1**
[O-]O/N=[N+]1\CSN1	39 ± 3	-80 ± 2
OO[N-][N+]1=NSC1	54 ± 3	-160 ± 2